Calculated reactions and barriers (gas phase, no zero-point energy; reactants and products apart; ±0.5 kcal/mol)

O=[C:1]=C(Cl)[CH:2]1C[O:3]1 → O=[C:1]1C(Cl)=[CH:2]C[O:3]1 ([1,3] shift of a group): broken C2–O3; formed C1–O3; barrier 29.2 kcal/mol, energy change -51.7 kcal/mol

O=[C:1]=C(Cl)[CH:2]1[CH2:3][O:4]1 → O=[CH:1]/C(Cl)=[CH:2]\[CH:3]=[O:4] (rearrangement): broken C2–O4, C3–H5; formed C1–H5; barrier 35.9 kcal/mol, energy change -28.2 kcal/mol

O=[C:1]=C(Cl)[CH:2]1O[CH2:3]1 → O=[C:1]1C(Cl)=[CH:2]O[CH2:3]1 ([1,3] shift of a group): broken C2–C3; formed C1–C3; barrier 44.9 kcal/mol, energy change -37.7 kcal/mol

O=[C:1]=C(Cl)[CH:2]1CO1 → O=[CH:1]/C(Cl)=[C:2]1\CO1 ([1,3] hydrogen shift): broken C2–H3; formed C1–H3; barrier 57.9 kcal/mol, energy change -1.4 kcal/mol

Cl[C:2](=C=[O:1])[CH:3]1[CH2:4][O:5]1 → Cl[C:2]#C[O:1][CH2:4][CH:3]=[O:5] (rearrangement): broken C2–C3, C4–O5; formed O1–C4; barrier 74.4 kcal/mol, energy change 22.7 kcal/mol

CN([SiH3])[NH2:3].NC(F)O[CH:1]=[O:2] → CN([SiH3])[NH:3][C@@H:1](O[C@H](N)F)[OH:2] (addition): broken N3–H4; formed C1–N3, O2–H4; barrier 37.0 kcal/mol, energy change -5.6 kcal/mol

CN(N)[SiH3:3].NC(F)[O:1][CH:2]=O → CN(N)[SiH2:3][O:1]C(N)F.O=[CH2:2] (exchange): broken O1–C2, Si3–H4; formed O1–Si3, C2–H4; barrier 43.4 kcal/mol, energy change -20.9 kcal/mol